Calculated reactions (electronic energies, gas phase; products apart; ±3 kJ/mol)

C/C(O)=C(\N)[C:2](C)([O:1]C)[OH:3]>>C/C(O)=C(\N)[C:2](C)=[O:3].C[OH:1]
broken O1–C2, O3–H4; formed O1–H4
Ea = 157 kJ/mol; energy change 9 kJ/mol

COC(C)([OH:1])/[C:2](N)=[C:3](/C)O>>CO[C@@]1(C)[O:1][C@@:2]1(N)[C@H:3](C)O
broken O1–H4; formed O1–C2, C3–H4
Ea = 220 kJ/mol; energy change 53 kJ/mol

C[C:3](O)(/C(N)=[C:4](/C)O)[O:2][CH3:1]>>C/[C:3](O)=C(/N)[CH:4](C)O.[CH2:1]=[O:2]
broken C1–H5, O2–C3; formed C4–H5
Ea = 239 kJ/mol; energy change 69 kJ/mol

C/C(=[C:4](\N)[C:2](C)([O:1]C)[OH:3])[OH:5]>>CC([CH:4](N)[C:2](C)=[O:3])=[O:5].C[OH:1]
broken O1–C2, O3–H6, O5–H7; formed O1–H7, C4–H6
Ea = 257 kJ/mol; energy change 13 kJ/mol

CO[C:1](C)([OH:2])/[C:3](N)=C(/C)O>>C/C(O)=[CH:3]\N.CO[C:1](C)=[O:2]
broken C1–C3, O2–H4; formed C3–H4
Ea = 323 kJ/mol; energy change 8 kJ/mol

CO[C:1](/C(N)=C(/C)O)([CH3:2])[OH:3]>>CO[C:1](/C(N)=C(/C)O)=[O:3].[CH4:2]
broken C1–C2, O3–H4; formed C2–H4
Ea = 328 kJ/mol; energy change -54 kJ/mol